Isomers, calculated energies in kcal/mol (electronic energies, gas phase; best shapes found; ±0.7 kcal/mol)

C=C1[C@H](F)O[C@](C)(N)[C@@H]1C  0
C=C([C@@H](C)C(C)=N)[C@@H](O)F  10
C=C(CC)C(F)OC(C)=N  11